Ring opening, calculated (electronic energies, gas phase; from a machine-learned potential)

(barrier, reaction energy; kcal/mol)
BC1C(=O)/C1=N\C → B/C=C(/[O-])C#[N+]C: 7 ± 1, -17 ± 1
COC1=C(P)C(O)C1 → C=C(OC)/C(P)=C/O: 31 ± 1, -9 ± 1
CCC1=C(C)OC1CCO → CC/C(=C\CCO)C(C)=O: 25 ± 1, -22 ± 1
CC1=CCSC(C)N1 → C=C/C(C)=[NH+]\C(C)[S-]: 47 ± 1, 35 ± 1
CC1(CO)C=NC1 → C=N/C=C(/C)CO: 37 ± 1, -8 ± 1
CN1OCCCCS1 → C/N=[S+]/CCCC[O-]: 42 ± 2, 38 ± 2